Calculated start, saddle point and product (gas phase, electronic energies; from a machine-learned potential, ±0.5 kcal/mol)

CN=C=S.C[O-] → C=N[C-]=S.CO (hydrogen transfer between molecules)

12
reactant, positions in Å
C 0.21 1.06 -0.81
N 1.37 1.33 -0.04
C 2.34 1.47 0.61
S 3.67 1.70 1.49
H 0.41 1.38 -1.84
H -0.61 1.66 -0.41
H -0.07 -0.06 -0.81
C -1.35 -1.69 0.26
O -0.62 -1.54 -0.88
H -1.41 -0.76 0.89
H -0.95 -2.46 0.96
H -2.41 -1.98 0.09

12
transition state, 0.9 kcal/mol above the reactant
C 0.19 1.04 -0.81
N 1.35 1.32 -0.04
C 2.32 1.44 0.61
S 3.66 1.66 1.50
H 0.39 1.35 -1.83
H -0.62 1.65 -0.41
H -0.15 -0.24 -0.82
C -1.32 -1.63 0.28
O -0.58 -1.45 -0.87
H -1.38 -0.70 0.89
H -0.91 -2.40 0.95
H -2.37 -1.92 0.08

12
product, -2.6 kcal/mol relative to the reactant
C 0.09 1.21 -1.12
N 1.03 1.39 -0.09
C 1.80 1.40 0.80
S 2.85 1.42 2.04
H 0.57 1.41 -2.07
H -0.73 1.92 -0.96
H -0.56 -0.52 -1.11
C -0.89 -1.62 0.45
O -0.92 -1.45 -0.94
H -0.78 -0.67 0.97
H -0.07 -2.27 0.76
H -1.83 -2.08 0.79

Bond lengths, start to saddle to product (Å; atoms in order): C1–H7 1.16, 1.32, 1.84; H7–O9 1.57, 1.28, 1.01


C[C@@H]1COC[C@@](C)(Cl)O1 → C=C1COCC(C)O1.Cl (loss of hydrogen chloride)

20
reactant, positions in Å
C -0.17 -1.60 1.95
C -0.53 -1.10 0.57
C 0.45 -1.57 -0.50
O 1.49 -0.62 -0.62
C 0.99 0.56 -1.20
C -0.32 1.01 -0.52
C -0.35 2.49 -0.22
Cl -1.73 0.67 -1.68
O -0.53 0.33 0.66
H -0.29 -2.68 2.01
H -0.81 -1.14 2.70
H 0.86 -1.34 2.18
H -1.55 -1.41 0.30
H 0.90 -2.51 -0.21
H -0.05 -1.69 -1.46
H 1.75 1.33 -1.03
H 0.84 0.43 -2.27
H -1.31 2.76 0.21
H -0.18 3.06 -1.13
H 0.44 2.70 0.50

20
transition state, 31.2 kcal/mol above the reactant
C -0.13 -1.53 2.01
C -0.63 -1.12 0.64
C 0.27 -1.53 -0.50
O 1.49 -0.82 -0.38
C 1.26 0.52 -0.70
C 0.04 1.09 -0.03
C -0.37 2.40 -0.36
Cl -1.44 0.90 -2.76
O -0.76 0.35 0.64
H -0.19 -2.61 2.10
H -0.75 -1.09 2.79
H 0.90 -1.22 2.14
H -1.65 -1.44 0.47
H 0.49 -2.59 -0.43
H -0.21 -1.31 -1.46
H 2.13 1.10 -0.39
H 1.08 0.67 -1.77
H -1.16 2.81 0.26
H -0.88 2.01 -1.39
H 0.42 3.08 -0.63

20
product, 12.7 kcal/mol relative to the reactant
C -0.33 -1.17 1.78
C -0.66 -0.98 0.31
C 0.42 -1.50 -0.62
O 1.61 -0.76 -0.47
C 1.37 0.59 -0.84
C 0.27 1.19 -0.01
C 0.30 2.38 0.56
Cl -2.63 0.48 -2.53
O -0.88 0.43 0.04
H -0.28 -2.23 2.01
H -1.10 -0.71 2.39
H 0.63 -0.71 2.01
H -1.61 -1.45 0.07
H 0.65 -2.54 -0.37
H 0.07 -1.45 -1.66
H 2.30 1.14 -0.69
H 1.09 0.63 -1.90
H -0.55 2.76 1.11
H -1.96 0.59 -1.43
H 1.18 3.00 0.47

Bond lengths, start to saddle to product (Å; atoms in order): C6–Cl8 1.85, 3.10, 3.91; C7–H19 1.09, 1.22, 3.51; Cl8–H19 2.89, 1.84, 1.30


CN1SCCP1S → C[NH+]1SCCP1[S-] ([1,3] hydrogen shift)

15
reactant, positions in Å
C 0.60 -2.14 -0.21
N -0.45 -1.11 -0.20
S -0.43 -0.07 -1.55
C 0.69 1.14 -0.78
C 0.22 1.34 0.66
P -0.61 -0.23 1.27
S -2.62 0.35 1.26
H 0.44 -2.81 -1.05
H 0.53 -2.71 0.72
H 1.61 -1.72 -0.28
H 0.64 2.06 -1.37
H 1.71 0.76 -0.82
H -0.49 2.16 0.74
H 1.07 1.56 1.31
H -2.62 0.92 0.04

15
transition state, 25.1 kcal/mol above the reactant
C -0.27 -2.19 -0.38
N -0.46 -0.73 -0.28
S 0.23 0.12 -1.65
C 1.14 1.35 -0.68
C 0.34 1.61 0.58
P 0.03 -0.05 1.36
S -1.99 -0.06 1.82
H -0.73 -2.55 -1.30
H -0.78 -2.65 0.47
H 0.79 -2.45 -0.37
H 1.23 2.23 -1.30
H 2.14 0.97 -0.45
H -0.61 2.09 0.36
H 0.90 2.23 1.29
H -1.69 -0.43 0.28

15
product, 7.1 kcal/mol relative to the reactant
C -0.42 -2.20 -0.39
N -0.46 -0.72 -0.34
S 0.43 0.04 -1.65
C 1.17 1.37 -0.64
C 0.30 1.58 0.59
P 0.09 -0.06 1.44
S -1.67 -0.06 2.32
H -0.81 -2.56 -1.34
H -1.04 -2.56 0.42
H 0.61 -2.51 -0.26
H 1.20 2.25 -1.28
H 2.18 1.09 -0.37
H -0.67 1.99 0.34
H 0.80 2.25 1.29
H -1.44 -0.41 -0.37

Bond lengths, start to saddle to product (Å; atoms in order): S7–H15 1.34, 1.61, 2.72; N2–H15 2.98, 1.38, 1.02